[R]C1CS1 with fluoride: calculated barriers against R (gas phase, electronic energies; relative to the pair in contact; lowest routes found; machine-learned potential, ±0.6 kcal/mol)

R = methoxy: COC1CS1.[F-] → [CH2-]SC(F)OC

| R | barrier (kcal/mol) | reaction energy (kcal/mol) |
|---|---|---|
| 4-nitrophenyl | 46 | +28 |
| 2-thienyl | 48 | +29 |
| cyclobutyl | 49 | +31 |
| methoxy | 50 | +28 |
| benzyl | 53 | +33 |